Computed reactions and their energies (gas phase, no zero-point energy; reactants and products apart)

reactant: C/N=C/C1CN=C1C
product: C=N/C(C)=C\C=N\C
reaction energy: -4.0 ± 0.6 kcal/mol

reactant: C/N=C/C1CN=C1C
product: C=C/C=N/C.CC#N
reaction energy: -4.8 ± 0.6 kcal/mol

reactant: C/N=C/C1CN=C1C
product: C=C1[C@@H]2CN1[C@@H]2NC
reaction energy: 44.0 ± 0.6 kcal/mol

reactant: C/N=C/C1CN=C1C
product: C=C=NC/C=C/NC
reaction energy: 9.8 ± 0.6 kcal/mol

reactant: C/N=C/C1CN=C1C
product: CN/C=C1/CN=C1C
reaction energy: 3.7 ± 0.6 kcal/mol

reactant: C/N=C/C1CN=C1C
product: C=C1NCC1/C=N/C
reaction energy: 6.0 ± 0.6 kcal/mol

* * *

reactant: CC([SiH3])=C=N[SiH3]
product: CC([SiH3])([SiH3])C#N
reaction energy: -5.8 ± 0.4 kcal/mol

reactant: CC([SiH3])=C=N[SiH3]
product: CC#CN([SiH3])[SiH3]
reaction energy: 4.1 ± 0.4 kcal/mol

reactant: CC([SiH3])=C=N[SiH3]
product: CC(=[SiH2])/C=N/[SiH3]
reaction energy: 17.6 ± 0.4 kcal/mol

reactant: CC([SiH3])=C=N[SiH3]
product: CC([SiH3])C#[N+][SiH2-]
reaction energy: 26.9 ± 0.4 kcal/mol

reactant: CC([SiH3])=C=N[SiH3]
product: CC(=[SiH2])C#N.[SiH4]
reaction energy: 40.2 ± 0.4 kcal/mol

reactant: CC([SiH3])=C=N[SiH3]
product: C=C([SiH3])C#N.[SiH4]
reaction energy: 25.6 ± 0.4 kcal/mol

reactant: CC([SiH3])=C=N[SiH3]
product: [H][H].[SiH3]N=C=C1C[SiH2]1
reaction energy: 49.1 ± 0.4 kcal/mol

* * *

reactant: BrC1CC=CC1.C=NC1(C)CS1
product: CC1=NC[C@@H]2C[C@@H](Br)C[C@@H]2SC1
reaction energy: -39.7 ± 0.8 kcal/mol

reactant: BrC1CC=CC1.C=NC1(C)CS1
product: C[C@@]1(/N=C\[C@H]2CC[C@H](Br)C2)CS1
reaction energy: -24.5 ± 0.8 kcal/mol

reactant: BrC1CC=CC1.C=NC1(C)CS1
product: C=N[C@@]1(C)C[C@@H]2C[C@@H](Br)C[C@@H]2S1
reaction energy: -40.6 ± 0.8 kcal/mol

* * *

reactant: C#Cc1ccns1.CCONC#N
product: CCON=C=N/C=C/c1ccns1
reaction energy: -29.1 ± 0.9 kcal/mol

reactant: C#Cc1ccns1.CCONC#N
product: C#CC1(N=C=NOCC)CC=NS1
reaction energy: 15.1 ± 0.9 kcal/mol

* * *

reactant: C=CCC(O)C1=CNC1
product: C=CCC(O)C(=C)C=N
reaction energy: -18.8 ± 0.6 kcal/mol

* * *

reactant: CS/C=C(\C=O)C(C)(C)O
product: CC(C)=O.CSC=C=CO
reaction energy: 35.3 ± 0.7 kcal/mol

reactant: CS/C=C(\C=O)C(C)(C)O
product: CS/C=C1\C(O)OC1(C)C
reaction energy: 15.1 ± 0.7 kcal/mol

reactant: CS/C=C(\C=O)C(C)(C)O
product: CSC1OC=C1C(C)(C)O
reaction energy: 26.3 ± 0.7 kcal/mol

reactant: CS/C=C(\C=O)C(C)(C)O
product: CO/C=C(\C=S)C(C)(C)O
reaction energy: 15.8 ± 0.7 kcal/mol

reactant: CS/C=C(\C=O)C(C)(C)O
product: C.CC(C)(O)C(=C=O)C=S
reaction energy: 12.1 ± 0.7 kcal/mol

reactant: CS/C=C(\C=O)C(C)(C)O
product: C.CS/C=C(\C=O)C(C)=O
reaction energy: 5.9 ± 0.7 kcal/mol

reactant: CS/C=C(\C=O)C(C)(C)O
product: CC(C)=O.CS/C=C\C=O
reaction energy: 11.8 ± 0.7 kcal/mol

* * *

reactant: O[C@@H]1N=CC[C@@H]1S
product: N=CCC(S)C=O
reaction energy: 8.2 ± 0.5 kcal/mol

reactant: O[C@@H]1N=CC[C@@H]1S
product: O[C@@H]1N[C@H]2C[C@@H]1S2
reaction energy: 13.5 ± 0.5 kcal/mol

reactant: O[C@@H]1N=CC[C@@H]1S
product: O.SC1C=CN=C1
reaction energy: 14.5 ± 0.5 kcal/mol

reactant: O[C@@H]1N=CC[C@@H]1S
product: O[C@@H]1C[C@H](S)C=N1
reaction energy: -0.8 ± 0.5 kcal/mol

reactant: O[C@@H]1N=CC[C@@H]1S
product: OC/N=C\CC=S
reaction energy: 24.0 ± 0.5 kcal/mol

reactant: O[C@@H]1N=CC[C@@H]1S
product: O=C/N=C\CCS
reaction energy: 6.8 ± 0.5 kcal/mol

* * *

reactant: CC1=C(N)C(C)NCO1
product: C=NC(C)/C(N)=C(/C)O
reaction energy: 10.2 ± 0.7 kcal/mol

reactant: CC1=C(N)C(C)NCO1
product: C/C=C(/N)C(C)=O.C=N
reaction energy: 20.9 ± 0.7 kcal/mol

reactant: CC1=C(N)C(C)NCO1
product: C=N[C@@H](C)[C@H](N)C(C)=O
reaction energy: 2.1 ± 0.6 kcal/mol

reactant: CC1=C(N)C(C)NCO1
product: C=N[C@@H](C)[C@@H](N)C(C)=O
reaction energy: 2.8 ± 0.6 kcal/mol

reactant: CC1=C(N)C(C)NCO1
product: C/C=C(/N)C(C)OC=N
reaction energy: 3.2 ± 0.6 kcal/mol